Loss of ethane, calculated (gas phase, no zero-point energy; products apart; closed-shell steps only)

barrier, reaction energy in kcal/mol
- CCC(O)(S)CCO → CC.OCCC(O)=S: 74.6 ± 0.6, 8.5 ± 0.6
- CC[C@@](O)(Br)[C@@H](O)[C@@H](C)N → CC.C[C@@H](N)[C@H](O)C(=O)Br: 86.9 ± 0.7, 13.8 ± 0.7
- CCC(C)(CC)N(C)N → C=C(CC)N(C)N.CC: 96.2 ± 0.7, 17.1 ± 0.6
- CCC(F)/C=C(\O)C(C)C → CC.CC(C)C(=O)/C=C\F: 73.9 ± 0.7, 17.5 ± 0.7
- CC[C@@H](O)N(C)[C@@H](C)NC → CC.CNC(C)N(C)C=O: 80.6 ± 0.7, -1.2 ± 0.7
- C=C(S)C(S)(CC)P(C)C → C=C(S)C(=S)P(C)C.CC: 76.6 ± 0.7, 13.7 ± 0.7
- CCOC(CN)(CF)OC → CC.COC(F)C(=O)CN: 97.2 ± 0.7, 1.1 ± 0.7
- CCC(O)(S)CCO → CC.O=C(S)CCO: 89.0 ± 0.6, 4.5 ± 0.6
- CC[Si](C)(C)C(C)Cl → C=[Si](C)C(C)Cl.CC: 92.3 ± 0.6, 52.8 ± 0.6
- C=C(C)C(/C=C\C)CC → C=C/C=C\C(=C)C.CC: 79.9 ± 2.0, 18.7 ± 0.4
- C=C1C[C@@](C)(N)[C@@]1(O)CC → C=C1CC(C)(N)C1=O.CC: 88.2 ± 0.7, 12.3 ± 0.7